Computed reactions, easiest found (gas phase, no zero-point energy; relative to separate molecules; products apart, ions in contact; closed-shell steps only)

Reactions of CCOC(C)N(C=N)OC

| product | barrier (kJ/mol) | reaction energy (kJ/mol) |
|---|---|---|
| C=O.CCOC(C)/N=C/N | 170 ± 3 | -104 ± 3 |
| C=O.CCOC(C)/N=C\N | 203 ± 3 | -93 ± 3 |
| C=COCC.CO/N=C/N | 219 ± 3 | 66 ± 3 |
| CCOC(C)NC#[NH+].C[O-] | 375 ± 3 | 233 ± 3 |

---

Reactions of C=COC.COC/C=C/C(=O)OC

| product | barrier (kJ/mol) | reaction energy (kJ/mol) |
|---|---|---|
| C=C(OC)O/C(=C\CCOC)OC | 308 ± 2 | 41 ± 2 |

---

Reactions of COC(=O)/C=C/CC#N.N

| product | barrier (kJ/mol) | reaction energy (kJ/mol) |
|---|---|---|
| COC(=O)CC(N)CC#N | 176 ± 3 | -71 ± 3 |
| COC(N)(O)/C=C/CC#N | 186 ± 3 | 32 ± 3 |
| CO.N#CC/C=C/C(N)=O | 190 ± 3 | 23 ± 3 |
| COC(=O)C(N)CCC#N | 232 ± 3 | -62 ± 3 |
| COC(=O)/C=C/CC(=N)N | 237 ± 3 | -42 ± 3 |

---

Reactions of COC(=O)/C=C/C=O.Nc1ccccc1

| product | barrier (kJ/mol) | reaction energy (kJ/mol) |
|---|---|---|
| COC(=O)[C@@H]1[C@H]2C=C[C@](N)(C=C2)[C@H]1C=O | 91 ± 4 | 28 ± 4 |